Lowest calculated barriers found (gas phase, no zero-point energy; relative to separate molecules; products apart, ions in contact; closed-shell steps only; machine-learned potential)

O=C(CB(O)O)Oc1ccccc1
  C=C=O.OB(O)Oc1ccccc1   barrier 152 ± 4 kJ/mol, ΔE = 44 ± 4 kJ/mol  (loss of ketene)
  O=C=CB(O)O.Oc1ccccc1   barrier 281 ± 4 kJ/mol, ΔE = 105 ± 4 kJ/mol

C=C/C=C/OC.CC(=O)OCC=O
  C/C=C\C(OC)C(=O)COC(C)=O   barrier 161 ± 2 kJ/mol, ΔE = -96 ± 2 kJ/mol  (addition)

CN=[N+]=[N-].CSCC=O
  C/N=N/N=S(/C)CC=O   barrier 105 ± 3 kJ/mol, ΔE = 88 ± 3 kJ/mol  (addition)
  CN=[N+]=NC.O=CC[S-]   barrier 290 ± 9 kJ/mol, ΔE = 261 ± 9 kJ/mol  (substitution at carbon)
  C/N=N\N(C)SCC=O   barrier 323 ± 9 kJ/mol, ΔE = 48 ± 3 kJ/mol

C=C(F)C(=O)N(C)O
  C/C(F)=C(\[O-])[N+](C)=O   barrier 244 ± 9 kJ/mol, ΔE = 137 ± 9 kJ/mol  ([1,5] hydrogen shift)
  CN1OC(C)(F)C1=O   barrier 252 ± 2 kJ/mol, ΔE = 0 ± 2 kJ/mol
  C=C(F)C1(O)ON1C   barrier 266 ± 2 kJ/mol, ΔE = 91 ± 2 kJ/mol
  C=NC(=O)C(=C)F.O   barrier 287 ± 2 kJ/mol, ΔE = -58 ± 2 kJ/mol  (loss of water)
  CN1C(=O)C1(F)CO   barrier 311 ± 9 kJ/mol, ΔE = -29 ± 2 kJ/mol

CC(=O)C/C=C/CC(=O)O
  C=C(O)C/C=C/CC(=O)O   barrier 291 ± 2 kJ/mol, ΔE = 47 ± 2 kJ/mol  ([1,3] hydrogen shift)
  C=C1CCC(CC(=O)O)O1   barrier 298 ± 9 kJ/mol, ΔE = -2 ± 2 kJ/mol
  CC(=O)CC1CCC(=O)O1   barrier 306 ± 2 kJ/mol, ΔE = -39 ± 2 kJ/mol
  C/C=C/CC(C)=O.O=C=O   barrier 314 ± 2 kJ/mol, ΔE = -24 ± 2 kJ/mol  (loss of carbon dioxide)
  CC(=O)C/C=C/C=C=O.O   barrier 316 ± 2 kJ/mol, ΔE = 150 ± 2 kJ/mol  (loss of water)

CC(=O)O.COCC(C)=O
  COCC(C)(O)OC(C)=O   barrier 38 ± 2 kJ/mol, ΔE = -38 ± 2 kJ/mol  (addition)
  CO/C=C(/C)OC(C)(O)O   barrier 157 ± 2 kJ/mol, ΔE = 49 ± 2 kJ/mol  (addition)
  C=C(O)OC(C)(O)COC   barrier 157 ± 2 kJ/mol, ΔE = 70 ± 2 kJ/mol  (addition)
  COCC(C)(O)CC(=O)O   barrier 324 ± 2 kJ/mol, ΔE = -52 ± 2 kJ/mol  (addition)
  CC(=O)COCC(C)(O)O   barrier 354 ± 2 kJ/mol, ΔE = -7 ± 2 kJ/mol  (addition)
  CC(C)=O.COCC(=O)O   barrier 359 ± 2 kJ/mol, ΔE = 7 ± 2 kJ/mol

C=CCC(F)(F)F
  C=CC=C(F)F.F   barrier 307 ± 2 kJ/mol, ΔE = 116 ± 2 kJ/mol  (loss of hydrogen fluoride)
  FCC1CC1(F)F   barrier 412 ± 2 kJ/mol, ΔE = 112 ± 2 kJ/mol
  F.FC1(F)C=CC1   barrier 460 ± 2 kJ/mol, ΔE = 133 ± 2 kJ/mol  (loss of hydrogen fluoride)
  C=CC(F)(F)CF   barrier 465 ± 2 kJ/mol, ΔE = 63 ± 2 kJ/mol
  C#C.CC(F)(F)F   barrier 549 ± 2 kJ/mol, ΔE = 150 ± 2 kJ/mol  (loss of acetylene)

C#C[C@@H]1CB[C@@H]2O[C@]2(Cl)C1
  C#C[C@@H]1CB[C@@H](Cl)C(=O)C1   barrier 188 ± 9 kJ/mol, ΔE = -103 ± 3 kJ/mol

O=CCCO.c1ccncc1
  OC1CCO1.c1ccncc1   barrier 139 ± 3 kJ/mol, ΔE = 57 ± 3 kJ/mol
  OCC[C@@H]1O[C@H]2C=C[C@@H]1N=C2   barrier 164 ± 3 kJ/mol, ΔE = 79 ± 3 kJ/mol  ([4+2] cycloaddition)
  OCC[C@@H]1O[C@@H]2C=C[C@H]1N=C2   barrier 174 ± 3 kJ/mol, ΔE = 69 ± 3 kJ/mol  ([4+2] cycloaddition)
  O=C(CCO)C1C=CCC=N1   barrier 227 ± 4 kJ/mol, ΔE = 17 ± 3 kJ/mol  (addition)
  O=C(CCO)C1C=CCN=C1   barrier 234 ± 3 kJ/mol, ΔE = 22 ± 3 kJ/mol  (addition)
  OC/C=C/OC1C=CC=NC1   barrier 254 ± 3 kJ/mol, ΔE = 123 ± 3 kJ/mol  (addition)
  O=C(CCO)N1C=CCC=C1   barrier 278 ± 4 kJ/mol, ΔE = -43 ± 3 kJ/mol  (addition)
  O=C[C@@H](CO)[C@@H]1C=CCC=N1   barrier 288 ± 4 kJ/mol, ΔE = 39 ± 3 kJ/mol  (addition)
  O=C(CCO)C1C=CNC=C1   barrier 299 ± 3 kJ/mol, ΔE = 8 ± 3 kJ/mol  (addition)
  O=CCCOC1C=NC=CC1   barrier 308 ± 3 kJ/mol, ΔE = 88 ± 3 kJ/mol  (addition)

CC(=O)CC(=O)O.CCO
  CCOC(=O)CC(C)=O.O   barrier 168 ± 2 kJ/mol, ΔE = -16 ± 2 kJ/mol
  C.O=C(O)CC(=O)CCO   barrier 380 ± 2 kJ/mol, ΔE = -13 ± 2 kJ/mol

NC1CNNC(=O)O1
  N=CCNNC(=O)O   barrier 174 ± 2 kJ/mol, ΔE = 21 ± 2 kJ/mol
  NC1CNN=C(O)O1   barrier 217 ± 2 kJ/mol, ΔE = 42 ± 2 kJ/mol  ([1,3] hydrogen shift)
  N=CC(N)OC(=N)O   barrier 318 ± 2 kJ/mol, ΔE = 12 ± 2 kJ/mol
  NC(O)CNN=C=O   barrier 335 ± 2 kJ/mol, ΔE = 86 ± 2 kJ/mol

O=CCC(F)(F)F
  O/C=C/C(F)(F)F   barrier 281 ± 2 kJ/mol, ΔE = 28 ± 2 kJ/mol  ([1,3] hydrogen shift)
  C=C(F)F.O=CF   barrier 288 ± 2 kJ/mol, ΔE = 108 ± 2 kJ/mol
  F.O=CC=C(F)F   barrier 294 ± 2 kJ/mol, ΔE = 110 ± 2 kJ/mol  (loss of hydrogen fluoride)
  CC(F)(F)F.[C-]#[O+]   barrier 340 ± 2 kJ/mol, ΔE = -23 ± 2 kJ/mol  (loss of carbon monoxide)
  O=C=CC(F)(F)F.[H][H]   barrier 366 ± 2 kJ/mol, ΔE = 150 ± 2 kJ/mol  (loss of hydrogen)
  O=CC(F)(F)CF   barrier 464 ± 2 kJ/mol, ΔE = 76 ± 2 kJ/mol